Calculated reaction energies (electronic energies, gas phase; products apart; from a machine-learned potential, ±0.8 kcal/mol)

{"reactant": "C[C@@H]1CC[C@@]2(S)OCC(=S)[C@@H]12", "reactions_kcal_mol": [{"product": "C[C@@H]1CCC(=S)[C@H]1C(=S)CO", "reaction_energy": 8}, {"product": "CC1CCC23OC[C-]([SH+]S2)C13", "reaction_energy": 44}, {"product": "C=CCCC1(S)C=C(S)CO1", "reaction_energy": 23}, {"product": "CC1CCC2=C1C(=S)CO2.S", "reaction_energy": 13, "type": "loss of hydrogen sulfide"}, {"product": "C[C@@H]1CC=C(S)[C@H]1C(=S)CO", "reaction_energy": 10}, {"product": "CC1CCC(=S)OCC(=S)C1", "reaction_energy": 11}, {"product": "CC[C@@H](C)[C@@H]1C(=S)COC1=S", "reaction_energy": 6}]}